Calculated reactions, lowest barriers found (gas phase, electronic energies; relative to the pair in contact; products in contact; machine-learned potential)

FC(F)(F)C1CS1.[BH4-]

| product | barrier (kcal/mol) | reaction energy (kcal/mol) | kind |
|---|---|---|---|
| B.CC([S-])C(F)(F)F | 13 ± 1 | -8 ± 1 |  |
| C=CC(F)(F)F.[BH3-]S | 26 ± 1 | -26 ± 1 |  |

---

N#CCC1CS1.[BH4-]

| product | barrier (kcal/mol) | reaction energy (kcal/mol) | kind |
|---|---|---|---|
| B.CC([S-])CC#N | 18 ± 1 | -4 ± 1 |  |
| B.N#CCCC[S-] | 19 ± 1 | -1 ± 1 |  |

---

COC(=O)C1CS1.[BH4-]

| product | barrier (kcal/mol) | reaction energy (kcal/mol) | kind |
|---|---|---|---|
| B.COC(=O)CC[S-] | 14 ± 1 | -1 ± 1 |  |
| C=CC(=O)OC.[BH3-]S | 16 ± 1 | -26 ± 1 |  |
| B.C.O=C([O-])C1CS1 | 25 ± 1 | -6 ± 1 | loss of methane |
| CO.[BH3-]C(=O)C1CS1 | 43 ± 1 | -10 ± 1 |  |

---

FC(F)C1CS1.[BH4-]

| product | barrier (kcal/mol) | reaction energy (kcal/mol) | kind |
|---|---|---|---|
| B.CC([S-])C(F)F | 13 ± 1 | -9 ± 1 |  |
| B.FC(F)CC[S-] | 18 ± 1 | -6 ± 1 |  |
| C=CC(F)F.[BH3-]S | 26 ± 1 | -26 ± 1 |  |
| [BH3-]C(CS)C(F)F | 50 ± 2 | -34 ± 1 |  |

---

C1O[C@H]1[C@H]1CS1.[BH4-]

| product | barrier (kcal/mol) | reaction energy (kcal/mol) | kind |
|---|---|---|---|
| B.[S-]CCC1CO1 | 19 ± 1 | 0 ± 1 |  |
| B.[O-]CCC1CS1 | 24 ± 1 | 7 ± 1 |  |
| C=CC1CO1.[BH3-]S | 30 ± 1 | -25 ± 1 |  |

---

SC1CS1.[Br-]

| product | barrier (kcal/mol) | reaction energy (kcal/mol) | kind |
|---|---|---|---|
| BrC1CS1.[SH-] | 49 ± 1 | 29 ± 1 | substitution at carbon |
| [CH2-]C(S)SBr | 50 ± 2 | 49 ± 2 |  |

---

COCC1CS1.[Br-]

| product | barrier (kcal/mol) | reaction energy (kcal/mol) | kind |
|---|---|---|---|
| CO/C=C\CS.[Br-] | 43 ± 1 | -4 ± 1 |  |
| BrCC1CS1.C[O-] | 49 ± 1 | 45 ± 1 | substitution at carbon |

---

NC1CS1.[Br-]

| product | barrier (kcal/mol) | reaction energy (kcal/mol) | kind |
|---|---|---|---|
| C=CN.[S-]Br | 33 ± 1 | 20 ± 1 |  |